Calculated reaction energies (gas phase, electronic energies; products apart, ions in contact; closed-shell steps only)

reactant: CC1(N=C=S)OCNS1
product: C=[NH+]SC(C)=O.N#C[S-]
reaction energy: 0.86 ± 0.03 eV

reactant: CC1(N=C=S)OCNS1
product: CC1=NC(=S)OCNS1
reaction energy: 0.32 ± 0.03 eV

reactant: CC1(N=C=S)OCNS1
product: C/C(=N/C=S)SNC=O
reaction energy: 0.05 ± 0.03 eV

reactant: CC1(N=C=S)OCNS1
product: CC1(/N=C/[S-])OCN=[S+]1
reaction energy: 2.28 ± 0.03 eV

reactant: C[C@]1(CCl)C[C@@H](Cl)O1
product: C=C(C)CCl.O=CCl
reaction energy: 0.34 ± 0.02 eV

reactant: C[C@]1(CCl)C[C@@H](Cl)O1
product: CC(Cl)(CCl)CC=O
reaction energy: -0.54 ± 0.02 eV

reactant: C/C=C/CC(=O)Br
product: Br.C/C=C/C=C=O
reaction energy: 1.16 ± 0.02 eV

reactant: C/C=C/CC(=O)Br
product: C[C@H](Br)[C@@H]1CC1=O
reaction energy: 1.27 ± 0.02 eV

reactant: C/C=C/CC(=O)Br
product: C=C[C@H]1C[C@]1(O)Br
reaction energy: 1.23 ± 0.02 eV

reactant: C/C=C/CC(=O)Br
product: C/C=C/CBr.[C-]#[O+]
reaction energy: 0.43 ± 0.02 eV

reactant: C/C=C/CC(=O)Br
product: C/C=C/C=C(/O)Br
reaction energy: 0.65 ± 0.02 eV

reactant: O/C=C1/CCOSON1F
product: F.O=CC1=NOSOCC1
reaction energy: -1.80 ± 0.03 eV

reactant: CC/C=C(\C=S)CN
product: C/C=C/C(=C\S)CN
reaction energy: 0.01 ± 0.02 eV

reactant: CC/C=C(\C=S)CN
product: CC/C=C1/CNC1S
reaction energy: 0.59 ± 0.02 eV

reactant: CC/C=C(\C=S)CN
product: C=N.CCC=C=CS
reaction energy: 1.73 ± 0.02 eV

reactant: CC/C=C(\C=S)CN
product: C/C=C/C(=C/S)CN
reaction energy: 0.01 ± 0.02 eV

reactant: CC/C=C(\C=S)CN
product: CC1CC(CN)=CS1
reaction energy: -0.71 ± 0.03 eV

reactant: CC/C=C(\C=S)CN
product: CC/C=C1/CNSC1
reaction energy: 0.13 ± 0.03 eV

reactant: C=C1CC[C@H](C)[C@@]12CN[C@H]2O
product: C=C1CC[C@H](C)[C@@]1(C=O)CN
reaction energy: -0.43 ± 0.03 eV

reactant: C=C1CC[C@H](C)[C@@]12CN[C@H]2O
product: C=C1CC[C@H](C)[C@]12C=NC2.O
reaction energy: 0.77 ± 0.03 eV

reactant: C=C1CC[C@H](C)[C@@]12CN[C@H]2O
product: C=C1CCC(C)C1=C.N=CO
reaction energy: 0.17 ± 0.03 eV

reactant: C=C=CC(C)(C)C(C)O
product: C=CC=C(C)C.C=CO
reaction energy: 0.34 ± 0.02 eV

reactant: C=C=CC(C)(C)C(C)O
product: C=C1CC(C)(C)C(C)O1
reaction energy: -1.23 ± 0.02 eV

reactant: C=C=CC(C)(C)C(C)O
product: C=C[C@H]1O[C@H](C)C1(C)C
reaction energy: -0.20 ± 0.02 eV

reactant: C=C=CC(C)(C)C(C)O
product: C=C=CC(C)C.CC=O
reaction energy: 0.64 ± 0.02 eV

reactant: C=C=CC(C)(C)C(C)O
product: C#CC(C)(C)C(C)(C)O
reaction energy: -0.08 ± 0.02 eV

reactant: COC(C)(C)N(C)C
product: C=C(C)N(C)C.CO
reaction energy: 0.64 ± 0.02 eV

reactant: COC(C)(C)N(C)C
product: C=O.CC(C)N(C)C
reaction energy: 0.60 ± 0.02 eV

reactant: COC(C)(C)N(C)C
product: CC(C)=O.CN(C)C
reaction energy: -0.01 ± 0.02 eV

reactant: COC(C)(C)N(C)C
product: C.C=C(OC)N(C)C
reaction energy: 0.61 ± 0.02 eV